Calculated reactions, lowest barriers found (gas phase, electronic energies; reactants and products apart; closed-shell steps only; from a machine-learned potential)

**C[C@@H](C#CN)[C@H](O)P**

| product | barrier (kJ/mol) | reaction energy (kJ/mol) | kind |
|---|---|---|---|
| CC=C=CN.OC=P | 212 ± 2 | +73 ± 2 |  |
| CC(C#CN)C=P.O | 217 ± 2 | +52 ± 2 | loss of water |
| C/C=C/[C]N.O=CP | 262 ± 3 | +135 ± 2 |  |
| C/C(C#CN)=C/O.P | 265 ± 2 | +60 ± 2 |  |
| C/C(C#CN)=C\P.O | 291 ± 2 | +34 ± 2 | loss of water |
| C[C@@H](C=C=N)[C@H](O)P | 322 ± 2 | -39 ± 2 |  |

* * *

**N#CC=C1SS1**

| product | barrier (kJ/mol) | reaction energy (kJ/mol) | kind |
|---|---|---|---|
| S=C=CC1=NS1 | 240 ± 2 | +141 ± 2 |  |
| N=C=C=C1SS1 | 436 ± 2 | +146 ± 2 |  |

* * *

**CCC[SiH2]C(C)(C)NC**

| product | barrier (kJ/mol) | reaction energy (kJ/mol) | kind |
|---|---|---|---|
| C=C(C)[SiH2]CCC.CN | 294 ± 3 | +64 ± 3 | loss of methylamine |
| C=CC.CNC(C)(C)[SiH3] | 360 ± 3 | +130 ± 3 | loss of propene |

* * *

**C=C1O[C@@H](C)N[C@H](CN)[C@@H]1C**

| product | barrier (kJ/mol) | reaction energy (kJ/mol) | kind |
|---|---|---|---|
| C=C(O)[C@@H](C)[C@@H](CN)/N=C\C | 188 ± 3 | +34 ± 3 |  |
| C/C=N\[C@H](CN)[C@H](C)C(C)=O | 193 ± 3 | -8 ± 3 |  |

* * *

**C#C[C@@H](C)[C@@H]1CN[C@@H]1SC**

| product | barrier (kJ/mol) | reaction energy (kJ/mol) | kind |
|---|---|---|---|
| C#C[C@@H](C)[C@H]1C=NC1.CS | 219 ± 3 | +86 ± 3 | loss of methanethiol |
| C#C[C@@H](C)[C@@H](C=S)CNC | 291 ± 3 | -9 ± 3 |  |

* * *

**CP1CC1C#N.S=C1OC1Br**

| product | barrier (kJ/mol) | reaction energy (kJ/mol) | kind |
|---|---|---|---|
| CP1C[C@@H]1C1=NSC(=O)[C@@H]1Br | 172 ± 3 | -201 ± 3 |  |

* * *

**C/C=C/C(O)(PC)SC**

| product | barrier (kJ/mol) | reaction energy (kJ/mol) | kind |
|---|---|---|---|
| C/C=C/C(=O)PC.CS | 179 ± 3 | +37 ± 3 | loss of methanethiol |
| CCC(SC)C(=O)PC | 250 ± 3 | -52 ± 3 |  |
| C/C=C/C(=O)SC.CP | 298 ± 9 | +10 ± 3 |  |

* * *

**CCCN(C(C)=O)C(C)C**

| product | barrier (kJ/mol) | reaction energy (kJ/mol) | kind |
|---|---|---|---|
| C=CC.CCC/N=C(\C)O | 267 ± 3 | +135 ± 3 | loss of propene |
| C=CC.CC(=O)NC(C)C | 365 ± 3 | +69 ± 3 | loss of propene |

* * *

**C=C(CP)CC(=O)OC**

| product | barrier (kJ/mol) | reaction energy (kJ/mol) | kind |
|---|---|---|---|
| C=C1CPC(O)(OC)C1 | 236 ± 3 | +39 ± 3 |  |
| C=C1CPC(=O)C1.CO | 261 ± 3 | +76 ± 3 | loss of methanol |
| C=C1CPOC(OC)C1 | 302 ± 3 | +2 ± 3 |  |
| COC1C/C(=C\P)CO1 | 403 ± 3 | +76 ± 3 |  |

* * *

**C=NSC#CC.OC1(F)CP1**

| product | barrier (kJ/mol) | reaction energy (kJ/mol) | kind |
|---|---|---|---|
| CC#CSNCOC1(F)CP1 | 162 ± 3 | -43 ± 3 | addition |
| C=NS[C][C@@H](C)P1C[C@@]1(O)F | 165 ± 9 | -1 ± 3 | addition |

* * *

**C=C(C)/C(=C\OC)CCCC**

| product | barrier (kJ/mol) | reaction energy (kJ/mol) | kind |
|---|---|---|---|
| CCCC/C(C=O)=C(\C)CC | 230 ± 2 | -96 ± 2 | [1,5] shift of a group |

* * *

**C1=CO[C@@H]2C[C@H]2C1**

| product | barrier (kJ/mol) | reaction energy (kJ/mol) | kind |
|---|---|---|---|
| C=C[C@H]1C[C@H]1C=O | 125 ± 8 | -134 ± 1 |  |